Calculated relative energies of isomers, kJ/mol (gas phase, no zero-point energy; best shapes found; machine-learned potential)

| isomer | energy |
|---|---|
| CCN1OC(C)CC1=O | 0 |
| CCN1OCCCC1=O | 15 ± 3 |
| C=CCC(=O)N(O)CC | 60 ± 3 |
| C=C/C=C(/O)N(O)CC | 136 ± 3 |
| C=CCC(=O)[NH+]([O-])CC | 177 ± 3 |

---

| isomer | energy |
|---|---|
| C[C@H]1COC[C@@H]1O | 0 |
| C[C@H]1COC[C@H]1O | 1 ± 1 |
| COCC(C)C=O | 37 ± 1 |
| COC/C(C)=C\O | 56 ± 1 |
| C/C=C/OCOC | 87 ± 1 |
| CO[C@H]1[C@@H](C)[C@@H]1O | 117 ± 1 |

---

| isomer | energy |
|---|---|
| CC(C=O)N(C)C | 0 |
| C/C(=C\O)N(C)C | 28 ± 2 |
| C[C@H]1[C@H](O)CN1C | 31 ± 2 |
| CC([C-]=O)[NH+](C)C | 228 ± 2 |
| [CH2-][NH+](C)C(C)C=O | 253 ± 2 |

---

| isomer | energy |
|---|---|
| C/C=C1\N=C(C#N)C1=O | 0 |
| CC=C=NC(=C=O)C#N | 35 ± 3 |
| C=CC#[N+]/C(C#N)=C/[O-] | 68 ± 3 |
| CC#C/N=C(/C#N)C=O | 70 ± 3 |
| C=C=C=NC(C#N)C=O | 111 ± 3 |

---

| isomer | energy |
|---|---|
| CC(=O)NCCC=O | 0 |
| CC1=NCCC(O)O1 | 30 ± 2 |
| CC(=O)N1CCC1O | 63 ± 2 |
| CC1(O)NCC=CO1 | 76 ± 2 |

---

| isomer | energy |
|---|---|
| C=c1onc(C)c1=C | 0 |
| CC1=NOC2=C1CC2 | 72 ± 2 |
| C#CC(=C)/C(C)=N\O | 144 ± 2 |
| C=C1C/C1=C(\C)N=O | 243 ± 9 |